Lowest calculated barriers found (gas phase, electronic energies; products apart; closed-shell steps only)

Reactions of NC1CC=CCC1
- C=CCCCC=N: ΔE = 18.1 ± 0.5 kcal/mol; Ea = 60.6 ± 0.6 kcal/mol
- C1=CCCC=C1.N: ΔE = 14.0 ± 0.5 kcal/mol; Ea = 63.6 ± 0.5 kcal/mol  (loss of ammonia)
- C=CCC/C=C/N: ΔE = 19.9 ± 0.5 kcal/mol; Ea = 85.2 ± 0.5 kcal/mol
- C=CCC/C=C\N: ΔE = 19.4 ± 0.5 kcal/mol; Ea = 89.2 ± 0.5 kcal/mol
- C/C=C\CCC=N: ΔE = 16.8 ± 0.5 kcal/mol; Ea = 103.2 ± 0.5 kcal/mol
Reactions of CCC1C=CCCC1
- C1=CCCCC1.C=C: ΔE = 26.7 ± 0.3 kcal/mol; Ea = 63.9 ± 0.3 kcal/mol  (loss of ethylene)
- C=C.C=C/C=C/CC: ΔE = 43.2 ± 0.3 kcal/mol; Ea = 66.4 ± 0.4 kcal/mol  (retro-[4+2] cycloaddition)
- C=CCC(C=C)CC: ΔE = 23.2 ± 0.3 kcal/mol; Ea = 88.9 ± 0.3 kcal/mol
- C=CCC/C=C/CC: ΔE = 21.8 ± 0.3 kcal/mol; Ea = 89.4 ± 0.4 kcal/mol
- C=CC=C(CC)CC: ΔE = 16.2 ± 0.3 kcal/mol; Ea = 97.2 ± 2.0 kcal/mol
- C1CC[C@@H]2CC[C@@H]2C1: ΔE = 6.6 ± 0.3 kcal/mol; Ea = 101.6 ± 0.3 kcal/mol
- C1C[C@H]2CC[C@@H](C1)C2: ΔE = -12.6 ± 0.3 kcal/mol; Ea = 111.5 ± 0.3 kcal/mol
Reactions of Nc1ccc(C2CC=CCC2)cc1
- N=C1C=CC(C2CC=CCC2)=CC1: ΔE = 26.7 ± 0.9 kcal/mol; Ea = 81.7 ± 0.9 kcal/mol  (hydrogen shift)
Reactions of NC[C@H]1CCC=C[C@H]1C1CCC1
- C1=CC(C2CCC2)CCC1.C=N: ΔE = 21.2 ± 0.8 kcal/mol; Ea = 105.7 ± 0.9 kcal/mol